Computed reactions and their energies (gas phase, no zero-point energy; closed-shell steps only; from a machine-learned potential, ±3 kJ/mol)

From CC(=O)c1cccc(CCl)c1

| product | reaction energy (kJ/mol) |
|---|---|
| C=C(O)c1cccc(CCl)c1 | 51 |
| C=C1C=CC(Cl)C(C(C)=O)=C1 | 107 |
| O=C1CC12C=CCC(CCl)=C2 | 245 |